Calculated reactions and barriers (gas phase, electronic energies; products apart; ±0.6 kcal/mol)

reactant: CC1([N:1]2[O:2][C:3](=O)[O:4]2)NO1
product: CC1([N:1]=[O:4])NO1.O=[C:3]=[O:2]
bonds: broken N1–O2, C3–O4
reaction energy: -33.8 kcal/mol
barrier: 28.8 kcal/mol

reactant: O=C1ON([C:2]2([CH3:1])N[O:3]2)O1
product: O=C1ON([C:2](N[OH:3])=[CH2:1])O1
bonds: broken C1–H4, C2–O3; formed O3–H4
reaction energy: 0.7 kcal/mol
barrier: 70.9 kcal/mol